Computed activation energies (electronic energies, gas phase; relative to separate molecules; machine-learned potential, ±0.7 kcal/mol)

C[BH:3]C.OB(O)CN=[C:1]=[S:2] → C[B:3](C)[S:2]/[CH:1]=N/CB(O)O (addition): broken B3-H4; formed C1-H4, S2-B3; activation energy 13.4 kcal/mol

C[BH:2][CH3:3].OB(CN=C=S)[OH:1] → C[BH:2][O:1]B(O)CN=C=S.[CH4:3] (exchange): broken O1-H4, B2-C3; formed O1-B2, H4-C3; activation energy 28.6 kcal/mol

C[BH:3][CH3:4].OB(O)CN=[C:1]=[S:2] → C[BH:3][S:2]/[C:1](=N/CB(O)O)[CH3:4] (two become one): broken B3-C4; formed C1-C4, S2-B3; activation energy 38.7 kcal/mol

C[BH:5]C.OB(O)[CH2:1][N:2]=[C:3]=[S:4] → C[BH-:5](C)[S:4][C:3]1=[NH+:2][CH:1]1B(O)O (two become one): broken C1-H6; formed C1-C3, N2-H6, S4-B5; activation energy 68.8 kcal/mol

---

C[BH:3]C.S=C=NCc1c[cH:2]cc[cH:1]1 → C[B:3](C)[CH:2]1C=C[CH2:1]C(CN=C=S)=C1 (addition): broken B3-H4; formed C1-H4, C2-B3; activation energy 40.9 kcal/mol

C[BH:3]C.S=C=NCc1c[cH:1]cc[cH:2]1 → C[B:3](C)[CH:2]1C=C[CH2:1]C=C1CN=C=S (addition): broken B3-H4; formed C1-H4, C2-B3; activation energy 41.3 kcal/mol

---

C[BH:2][CH3:3].O[CH2:1]CN=C=S → C[BH:2][CH:1](O)CN=C=S.[CH4:3] (exchange): broken C1-H4, B2-C3; formed C1-B2, H4-C3; activation energy 39.9 kcal/mol

C(=[N:2][CH2:1][CH2:4][OH:5])=[S:3].C[BH:6]C → C[B:6](C)[S:3]C#[N:2].[CH3:1][CH:4]=[O:5].[H:8][H:9] (loss of hydrogen): broken C1-N2, C4-H7, O5-H8, B6-H9; formed C1-H7, S3-B6, H8-H9; activation energy 50.0 kcal/mol

---

C[BH:3]C.O=[N+:1](CN=C=S)[O-:2] → C[B:3](C)[O:2][NH+:1]([O-])CN=C=S (addition): broken B3-H4; formed N1-H4, O2-B3; activation energy 16.5 kcal/mol

C[BH:3]C.O=[N+:1](CN=C=S)[O-:2] → C[B:3](C)[OH:2].O=[N:1]CN=C=S (exchange): broken N1-O2, B3-H4; formed O2-B3, O2-H4; activation energy 43.7 kcal/mol

C[BH:3]C.O=[N+]([O-])[CH2:1][N:2]=C=S → C[B-:3](C)=[N:2]C#[S+].O=[N+]([O-])[CH3:1] (exchange): broken C1-N2, B3-H4; formed C1-H4, N2-B3; activation energy 57.0 kcal/mol